Calculated barriers (gas phase, no zero-point energy; machine-learned potential, ±0.7 kcal/mol)

Reactant: CC[C@](O)(F)/C=N\[C@@H](C)O
Product: CCC(=O)/C=N\C(C)O.F
Barrier: 44.5 kcal/mol